Computed activation energies (electronic energies, gas phase; relative to separate molecules; closed-shell steps only; machine-learned potential)

CO[C@@](Cl)(Br)N[C@@H]1CO1
* Br.CO/C(Cl)=N\C1CO1, activation energy 17.5 ± 0.6 kcal/mol
* CO/C(Br)=N/C1CO1.Cl, activation energy 20.4 ± 0.6 kcal/mol
* CO/C(Br)=N\C1CO1.Cl, activation energy 24.5 ± 0.7 kcal/mol
* COC(Cl)(Br)/N=C/CO, activation energy 42.1 ± 0.6 kcal/mol
* COC(Cl)(Br)NCC=O, activation energy 48.2 ± 0.6 kcal/mol
* OC[C@@H]1CO[C@@](Cl)(Br)N1, activation energy 63.4 ± 0.6 kcal/mol
* CO.Cl/C(Br)=N/C1CO1, activation energy 65.1 ± 0.6 kcal/mol

---

C=CC#CNN.C[C@@H]1O[C@H]1N=N
* C[C@@H]1O[C@H]1N1NCC=C=C1NN, activation energy 17.6 ± 0.9 kcal/mol
* C[C@@H]1O[C@H]1[N-]NCC=C=C=[NH+]N, activation energy 27.4 ± 2.2 kcal/mol
* CC=C=C=[NH+]N.C[C@@H]1O[C@H]1N=[N-], activation energy 33.1 ± 0.9 kcal/mol

---

CN[C@H]1C[C@@](O)(Cl)C1
* CNC1CC(=O)C1.Cl, activation energy 33.7 ± 0.6 kcal/mol
* CNC1C=C(O)C1.Cl, activation energy 38.9 ± 0.6 kcal/mol
* CNC(C)CC(=O)Cl, activation energy 76.6 ± 0.6 kcal/mol
* CNC1C=C(Cl)C1.O, activation energy 80.1 ± 0.6 kcal/mol

---

CSC1CCC(O)=N1
* CSC1CCC(=O)N1, activation energy 40.4 ± 0.6 kcal/mol
* CS.OC1=CCC=N1, activation energy 49.9 ± 0.6 kcal/mol
* C=S.OC1CCC=N1, activation energy 55.5 ± 0.6 kcal/mol
* CS.O=C1CCC=N1, activation energy 63.4 ± 0.6 kcal/mol
* CCC(N=C=O)SC, activation energy 82.1 ± 0.6 kcal/mol
* CSC1CC=C(O)N1, activation energy 92.8 ± 0.6 kcal/mol

---

C=C(C)N(S)OCCN
* CC(C)=[N+]([S-])OCCN, activation energy 29.2 ± 0.7 kcal/mol
* CC(C)=NS.NCC=O, activation energy 29.8 ± 0.7 kcal/mol
* C=C(C)N=S.NCCO, activation energy 37.5 ± 0.6 kcal/mol
* C/C(COCCN)=N/S, activation energy 40.2 ± 2.1 kcal/mol
* C/C(CCCN)=[N+](/[O-])S, activation energy 55.2 ± 0.7 kcal/mol

---

C[C@@H](N)[C@H](N)SN(C)C(=O)F
* CNS[C@@H](NC(=O)F)[C@@H](C)N, activation energy 61.3 ± 0.8 kcal/mol
* C[C@@H](N)S[C@H](N)N(C)C(=O)F, activation energy 61.4 ± 0.8 kcal/mol
* CC(N)C(N)=S.CNC(=O)F, activation energy 71.2 ± 0.8 kcal/mol

---

C=CN1[C@@H]([C@H](Cl)CC)[C@@H]1O
* C/C=N\[C@H](C=O)[C@H](Cl)CC, activation energy 22.0 ± 0.7 kcal/mol
* C/C=N\C(O)/C=C(/Cl)CC, activation energy 33.2 ± 0.7 kcal/mol
* C=CN[C@H](C=O)[C@H](Cl)CC, activation energy 44.0 ± 0.7 kcal/mol
* CC[C@@H](Cl)[C@@H]1N=CC[C@H]1O, activation energy 49.2 ± 2.1 kcal/mol
* CC[C@@H](Cl)[C@@H](C=O)N1CC1, activation energy 70.6 ± 2.1 kcal/mol
* C=CNC(O)/C=C(/Cl)CC, activation energy 71.6 ± 0.8 kcal/mol

---

C=C=C(N=C)OC(=O)OC
* C=C1CN=C1OC(=O)OC, activation energy 27.9 ± 0.7 kcal/mol
* C=C=C=NCOC(=O)OC, activation energy 37.5 ± 0.7 kcal/mol
* C#C/C(=N\C)OC(=O)OC, activation energy 38.2 ± 0.7 kcal/mol
* C=NC(=O)C(=C)C(=O)OC, activation energy 43.6 ± 0.7 kcal/mol
* C=C=C=NCOC.O=C=O, activation energy 56.4 ± 0.7 kcal/mol